[1,3] shift of a group: 6 computed examples (gas phase, electronic energies; closed-shell steps only; from a machine-learned potential)

(barrier, reaction energy; eV)
CSC(=C=C=O)CN | CC(=C=O)C(=S)CN | 2.60 ± 0.02 | -0.74 ± 0.02
C=C[C@]12C[C@@]1(C)OCC2=O | CC12CCC=C1C(=O)CO2 | 2.22 ± 0.09 | -0.79 ± 0.02
NC(=O)[C@H]1NC(=O)[C@H]1[N+](=O)[O-] | NC(=O)C1C=[N+]([O-])OC(=O)N1 | 1.78 ± 0.03 | -0.15 ± 0.03
C=NC#CC(=O)O | C=NC(O)=C=C=O | 2.57 ± 0.02 | 0.11 ± 0.02
C/C=C/SC#C/C(C)=N\C | C/C=C/C(=C=S)/C(C)=N\C | 2.47 ± 0.09 | -0.59 ± 0.03
O=C(F)P1C=C1F | Fc1cpc(F)o1 | 2.16 ± 0.02 | -1.04 ± 0.02